Calculated reactions, lowest barriers found (gas phase, no zero-point energy; reactants and products apart; ±0.02 eV)

# BC.C#CCC(=O)F
- C#CCC(F)OBC: activation energy 0.25 eV, energy change -2.10 eV  (addition)
- C#CCC=O.CBF: activation energy 0.54 eV, energy change -1.63 eV
- BF.C#CCC(C)=O: activation energy 1.22 eV, energy change -1.36 eV
- BC(C#C)C(=O)F.C: activation energy 1.42 eV, energy change -0.07 eV
- CC1=C[BH2-][O+]=C(F)C1: activation energy 1.75 eV, energy change -2.15 eV


# OC(Cl)c1ccc(F)cc1
- Cl.O=Cc1ccc(F)cc1: activation energy 1.14 eV, energy change 0.27 eV  (loss of hydrogen chloride)
- O=CC1(Cl)C=CC(F)=CC1: activation energy 3.02 eV, energy change 1.16 eV
- Fc1ccccc1.O=CCl: activation energy 3.59 eV, energy change 0.49 eV